Calculated barriers (electronic energies, gas phase; relative to separate molecules; closed-shell steps only; from a machine-learned potential, ±0.6 kcal/mol)

reaction, barrier (kcal/mol)
CC(S)C=N.ClCC1=NNC1 >> C/C(S)=C\NC1(CCl)CNN1  30.6
C/C=C(\S)C(C)=C=NN >> C/C=C1\SC1(C)/C=N\N  27.3
C/C=C(\S)C(C)=C=NN >> CCC(=S)C(C)=C=NN  53.4
C/C=C(\S)C(C)=C=NN >> C=C/C(S)=C(/C)[C]NN  63.0
C[SiH2]c1ccc(Cl)cc1 >> C[SiH]=C1C=CC(Cl)C=C1  83.7
C[SiH2]c1ccc(Cl)cc1 >> Cl[C@H]1C=C[C@@]2(C=C1)C[SiH2]2  94.8
C[SiH2]c1ccc(Cl)cc1 >> C[Si@@H]1[C@@H]2C=C(Cl)C=C[C@@H]21  95.7
C[SiH2]c1ccc(Cl)cc1 >> C[SiH2]C1=CCC(Cl)=C=C1  112.1